Loss of hydrogen fluoride, calculated (electronic energies, gas phase; products apart; closed-shell steps only; ±0.6 kcal/mol)

reaction energy, barrier in kcal/mol
- C[C@@H](F)[C@@H]1NCCS1 → C/C=C1/NCCS1.F: 10, 66
- CC(F)(CO)CNS → C/C(=C/NS)CO.F: 17, 64
- CC#CC(O)(F)N(C)C#N → CC#CC(=O)N(C)C#N.F: -5, 29
- CC(F)(CC#N)OP(F)Br → C=C(CC#N)OP(F)Br.F: 19, 63
- O=C1CCC(F)N1 → F.[O-]C1=CCC=[NH+]1: 54, 59
- C[C@@H](F)[C@@](C)(O)CCl → C=CC(C)(O)CCl.F: 17, 60